Computed reactions, easiest found (gas phase, electronic energies; relative to separate molecules; ±0.02 eV)

{"reactant": "C=COC.COc1ccccc1", "reactions_ev": [{"product": "COC1=C[C@@H]2C=C[C@H]1C[C@H]2OC", "barrier": 1.67, "reaction_energy": 0.1, "type": "[4+2] cycloaddition"}, {"product": "COC1=C[C@@H]2C=C[C@H]1[C@@H](OC)C2", "barrier": 1.67, "reaction_energy": 0.12, "type": "[4+2] cycloaddition"}]}